Calculated relative energies of isomers, kcal/mol (gas phase, no zero-point energy; best shapes found; ±0.6 kcal/mol)

C=C(C)C(=O)NCOC < CC1=C(O)NCOCC1 < COCN1C(=O)C1(C)C
0.0, 6.0, 32.7

Cc1ccnc(C)c1O < CC#C/C=N\C(C)=C/O < CC#CC/N=C(/C)C=O < CC1=C=CN=C(C)C1O < CC1(C)N=CC#CC1O < CC1=C2C=N[C@]2(C)[C@@H]1O
0.0, 63.1, 66.1, 80.0, 91.9, 102.0

CC[SiH](C)C[SiH3] < CC[Si](C)(C)[SiH3] < CC[SiH]([SiH3])CC < CC[SiH2][SiH2]CC
0.0, 1.3, 14.1, 14.8

C#C[Si](C)(F)OC=C < C#CC[SiH](F)OC=C < C#C[SiH](CF)OC=C < FC[Si]1=C=CCCO1 < O=CCC=C=[SiH]CF < C#C[Si-](CF)/[O+]=C\C
0.0, 17.5, 68.2, 101.6, 112.0, 112.3

C/C(O)=C(/F)C=O < O=C1C[C@H](O)[C@H]1F < C=C(O)/C(F)=C\O
0.0, 10.3, 11.1

O=CCC(=S)C[SiH3] < C=CC(C[SiH3])=S=O < [SiH3]CC1=CCOS1 < C=C1SOCC1[SiH3] < C=C=CCOS[SiH3]
0.0, 11.2, 14.5, 14.9, 35.3